Calculated reaction path (gas phase, electronic energies; ±0.7 kcal/mol)

CC[C@]1(O)/C(=C\F)C[C@@H]1C → CCC(=O)C(C)C/C=C/F

Start (Å)
C -0.72 -1.48 1.89
C -1.08 -0.42 0.85
C 0.09 0.44 0.40
O 0.71 0.94 1.57
C -0.32 1.45 -0.66
C -0.79 2.68 -0.63
F -1.14 3.28 0.53
C 0.24 0.59 -1.77
C 1.03 -0.19 -0.68
C 1.20 -1.68 -0.85
H -0.03 -2.22 1.49
H -0.26 -1.02 2.76
H -1.62 -2.00 2.21
H -1.83 0.26 1.27
H -1.53 -0.88 -0.03
H 1.28 1.67 1.31
H -0.95 3.32 -1.49
H 0.81 1.08 -2.55
H -0.53 -0.04 -2.23
H 2.01 0.29 -0.56
H 1.72 -2.12 -0.00
H 1.77 -1.90 -1.75
H 0.23 -2.18 -0.94

Saddle point (Å), 73.2 kcal/mol above the start
C -0.63 -1.56 2.00
C -0.96 -0.44 1.00
C 0.32 0.26 0.63
O 0.97 0.90 1.59
C -0.14 1.69 -0.60
C -1.00 2.68 -0.77
F -1.51 3.35 0.28
C 0.43 0.74 -1.63
C 1.11 -0.20 -0.62
C 1.09 -1.68 -0.95
H -0.02 -2.33 1.55
H -0.10 -1.15 2.85
H -1.55 -2.02 2.35
H -1.60 0.30 1.48
H -1.46 -0.83 0.12
H 0.56 1.68 0.68
H -1.36 3.09 -1.71
H 1.12 1.19 -2.34
H -0.36 0.23 -2.18
H 2.13 0.13 -0.44
H 1.59 -2.27 -0.18
H 1.61 -1.85 -1.89
H 0.07 -2.05 -1.07

Product (Å), -16.7 kcal/mol from the start
C -1.17 -1.65 2.13
C -0.81 -0.90 0.86
C 0.63 -0.43 0.83
O 1.30 -0.40 1.84
C 0.02 2.19 -0.64
C -1.21 2.61 -0.41
F -1.46 3.78 0.21
C 0.32 0.90 -1.33
C 1.22 -0.02 -0.50
C 1.58 -1.28 -1.30
H -0.56 -2.55 2.23
H -0.98 -1.03 3.00
H -2.22 -1.94 2.12
H -1.43 -0.00 0.76
H -1.01 -1.50 -0.03
H 0.85 2.82 -0.33
H -2.12 2.08 -0.67
H 0.83 1.09 -2.28
H -0.61 0.38 -1.58
H 2.15 0.51 -0.26
H 2.25 -1.93 -0.73
H 2.08 -1.01 -2.23
H 0.68 -1.85 -1.55

Changing bonds at start, saddle and product (Å; atoms numbered as listed): C3-C5 1.52, 1.94, 3.07; O4-H16 0.96, 1.28, 3.91; C5-H16 2.55, 1.46, 1.08